Lowest calculated barriers found (gas phase, no zero-point energy; reactants and products apart; closed-shell steps only; machine-learned potential)

# C=C1O[C@@H](S)[C@H](C)[C@@H](N)C1=C
  C=C(C(C)=O)[C@H](N)[C@@H](C)C=S   reaction energy -1 ± 1 kcal/mol, Ea = 33 ± 1 kcal/mol
  C=C(O)C(=C)[C@H](N)[C@@H](C)C=S   reaction energy 6 ± 1 kcal/mol, Ea = 41 ± 1 kcal/mol


# C=COC1C=C(O)CC1
  O=CCC1(O)C=CCC1   reaction energy -12 ± 1 kcal/mol, Ea = 33 ± 1 kcal/mol  ([3,3] sigmatropic shift)
  CC=O.OC1=CC=CC1   reaction energy 6 ± 1 kcal/mol, Ea = 42 ± 1 kcal/mol  (loss of acetaldehyde)
  C=C=O.OC1C=CCC1   reaction energy 12 ± 1 kcal/mol, Ea = 50 ± 1 kcal/mol  (loss of ketene)
  C=COC1CCC(=O)C1   reaction energy -9 ± 1 kcal/mol, Ea = 68 ± 1 kcal/mol  ([1,3] hydrogen shift)
  C#C.OC1=CC(O)CC1   reaction energy 34 ± 1 kcal/mol, Ea = 82 ± 1 kcal/mol  (loss of acetylene)
  C=COC(C=C=O)CC   reaction energy 13 ± 1 kcal/mol, Ea = 87 ± 1 kcal/mol


# C/C=C\CC(C)(C)O
  C=CCC.CC(C)=O   reaction energy 13 ± 1 kcal/mol, Ea = 47 ± 1 kcal/mol  (loss of acetone)
  C=C(C)O.C=CCC   reaction energy 24 ± 1 kcal/mol, Ea = 64 ± 1 kcal/mol
  C/C=C\C=C(C)C.O   reaction energy 12 ± 1 kcal/mol, Ea = 69 ± 1 kcal/mol  (loss of water)
  C=C(C)C/C=C\C.O   reaction energy 17 ± 1 kcal/mol, Ea = 70 ± 1 kcal/mol  (loss of water)
  CCC1CC(C)(C)O1   reaction energy 6 ± 1 kcal/mol, Ea = 72 ± 1 kcal/mol


# B[Si@@H]1O[C@@]1(C)OC=C
  B[SiH](O)C(=C)OC=C   reaction energy -22 ± 1 kcal/mol, Ea = 35 ± 1 kcal/mol
  B[SiH]1OC1=C.CC=O   reaction energy 14 ± 1 kcal/mol, Ea = 50 ± 1 kcal/mol  (loss of acetaldehyde)
  B[Si]1=C(C)O1.CC=O   reaction energy 23 ± 1 kcal/mol, Ea = 52 ± 1 kcal/mol  (loss of acetaldehyde)


# NC1(CF)C=NCC1
  FCC1=CCN=C1.N   reaction energy 12 ± 1 kcal/mol, Ea = 71 ± 1 kcal/mol  (loss of ammonia)
  [NH3+]C1([CH-]F)C=NCC1   reaction energy 70 ± 1 kcal/mol, Ea = 73 ± 1 kcal/mol  ([1,3] hydrogen shift)
  CF.NC1=CN=CC1   reaction energy 20 ± 1 kcal/mol, Ea = 74 ± 1 kcal/mol  (loss of fluoromethane)
  CF.N=C1C=NCC1   reaction energy 18 ± 1 kcal/mol, Ea = 76 ± 2 kcal/mol  (loss of fluoromethane)
  FC[C@@]12CCN[C@@H]1N2   reaction energy 18 ± 1 kcal/mol, Ea = 77 ± 1 kcal/mol
  NC1(CF)[C]NCC1   reaction energy 32 ± 1 kcal/mol, Ea = 78 ± 1 kcal/mol  ([1,2] hydrogen shift)
  CC/N=C\C(=N)CF   reaction energy 19 ± 1 kcal/mol, Ea = 102 ± 1 kcal/mol


# C=CC/C=C/O[Si](C)(C)C
  C[Si](C)(C)OC1C=CCC1   reaction energy -17 ± 1 kcal/mol, Ea = 64 ± 1 kcal/mol
  C=C/C=C/CO[Si](C)(C)C   reaction energy -1 ± 1 kcal/mol, Ea = 74 ± 1 kcal/mol  ([1,3] hydrogen shift)
  C/C=C/C=C/O[Si](C)(C)C   reaction energy -7 ± 1 kcal/mol, Ea = 77 ± 1 kcal/mol  ([1,3] hydrogen shift)
  C#CO[Si](C)(C)C.C=CC   reaction energy 41 ± 1 kcal/mol, Ea = 80 ± 1 kcal/mol  (loss of propene)
  C=CCC1CO[Si](C)(C)C1   reaction energy -11 ± 1 kcal/mol, Ea = 109 ± 1 kcal/mol


# CCSC1(CS)CC1
  CCSCC1(S)CC1   reaction energy 1 ± 1 kcal/mol, Ea = 82 ± 2 kcal/mol
  C=S.CCSC1CC1   reaction energy 29 ± 1 kcal/mol, Ea = 83 ± 1 kcal/mol
  CCS.SC=C1CC1   reaction energy 34 ± 1 kcal/mol, Ea = 84 ± 1 kcal/mol


# C#CC(N)=O.O=C1CNSN1
  N=C1OC=C1OC1CNSN1   reaction energy 27 ± 1 kcal/mol, Ea = 100 ± 2 kcal/mol


# C=C(C)C(N)(O)C(=S)SC
  C=C(C)C(=O)C(=S)SC.N   reaction energy 12 ± 1 kcal/mol, Ea = 41 ± 1 kcal/mol  (loss of ammonia)
  C=C(C)C(=N)C(=S)SC.O   reaction energy 12 ± 1 kcal/mol, Ea = 57 ± 1 kcal/mol  (loss of water)
  C=C1C[C@@](S)(SC)[C@@]1(N)O   reaction energy 15 ± 1 kcal/mol, Ea = 58 ± 1 kcal/mol
  C=C(C)C(N)=O.CSC=S   reaction energy 1 ± 1 kcal/mol, Ea = 62 ± 1 kcal/mol
  CSC(=S)C1(O)NC1(C)C   reaction energy 10 ± 1 kcal/mol, Ea = 76 ± 1 kcal/mol


# CC1(N)CC2=C1OO2.CSC(=N)ON
  CS[C@@](N)(N[C@@]1(C)CC2=C1OO2)ON   reaction energy -6 ± 1 kcal/mol, Ea = 48 ± 1 kcal/mol  (addition)


# C[Si](C)(C)O/C=C/C1CO1
  C[Si](C)(C)O/C=C/CC=O   reaction energy -22 ± 1 kcal/mol, Ea = 46 ± 2 kcal/mol
  C[Si](C)(C)OC/C=C\C=O   reaction energy -19 ± 1 kcal/mol, Ea = 56 ± 1 kcal/mol
  CC(=O)/C=C/O[Si](C)(C)C   reaction energy -33 ± 1 kcal/mol, Ea = 63 ± 2 kcal/mol
  C=[Si](C)C.O=CCC1CO1   reaction energy 71 ± 1 kcal/mol, Ea = 68 ± 1 kcal/mol
  C[Si](C)(C)OC=C=CCO   reaction energy 5 ± 1 kcal/mol, Ea = 73 ± 1 kcal/mol


# C=NC=C=NC.CN(N)C[SiH3]
  C/N=C/C=N\C[SiH2]CN(C)N   reaction energy -37 ± 1 kcal/mol, Ea = 29 ± 1 kcal/mol  (addition)
  C/N=C\C(=N/C)[SiH2]CN(C)N   reaction energy -33 ± 1 kcal/mol, Ea = 32 ± 1 kcal/mol  (addition)
  C=N/C=C(/NC)[SiH2]CN(C)N   reaction energy -42 ± 1 kcal/mol, Ea = 55 ± 1 kcal/mol  (addition)